[1,5] shift of a group: 11 computed examples (gas phase, no zero-point energy; closed-shell steps only; from a machine-learned potential)

reaction energy, barrier in kcal/mol
C=C(NC)C1=NC(F)C1 → CN/C(CF)=C1\CC=N1: 12.8 ± 0.6, 83.1 ± 0.7
C=CC#CC(O)CC → CCC=C=C=CCO: 9.5 ± 0.3, 82.3 ± 0.3
C=C1C(=O)N=CC1=S → C=C1S/C1=C/N=C=O: 23.2 ± 0.6, 60.6 ± 2.1
COC#CC=S → CSC=C=C=O: -29.9 ± 0.4, 56.1 ± 0.8
C=C1C=CC1S → SCC1=CC=C1: 35.2 ± 0.4, 65.2 ± 2.0
C=C(CC)C1=CC1C → CCC(CC)=C1C=C1: 11.5 ± 0.3, 89.6 ± 0.5
C=C(O)/C=C\OC → CC/C(O)=C\C=O: -20.9 ± 0.3, 58.2 ± 0.4
CCOCOC=C=C=O → CCOCOC#CC=O: 15.1 ± 0.4, 50.5 ± 0.4
C=C1C=C=NC1O → N#C/C=C1/CC1O: -42.4 ± 2.1, 7.2 ± 2.1
BC(OC)/C(F)=C(\Cl)C(C)=O → BO/C(C)=C(Cl)\C(F)=C\OC: -25.0 ± 0.8, 26.3 ± 0.8
FSSC#COC1=CC1 → C=C1C=C(SSF)[C]O1: -49.6 ± 0.6, 31.5 ± 0.6